Loss of ketene: 5 computed examples (gas phase, electronic energies; products apart; closed-shell steps only)

(reaction energy; kJ/mol)
C#COC1(Cl)CC=C(C)S1 → C=C=O.Cc1ccc(Cl)s1: -144 ± 3
C#COC1CC(C)=CC1=N → C=C=O.CC1=CC(=N)C=C1: -69 ± 3
CC#CC(Br)(CCC)C(C)=O → C=C=O.CC=C=C(Br)CCC: 119 ± 3
C=COCC(=O)C=C=O → C=C=O.C=COC=C=O: 187 ± 2
C=C(C#N)C(C)=O → C=C=C=N.C=C=O: 288 ± 2